Computed reactant, transition state and product (gas phase, no zero-point energy; ±0.7 kcal/mol)

C=CCN(COC)NCN → C=CCN(COC)[N-]C[NH3+] ([1,3] hydrogen shift)

Start (Å)
C -2.93 0.13 1.58
C -1.71 -0.31 1.88
C -0.45 0.31 1.36
N 0.37 -0.68 0.66
C -0.23 -1.20 -0.52
O -0.48 -0.17 -1.48
C -1.16 -0.69 -2.60
N 1.72 -0.31 0.45
C 1.98 1.05 -0.00
N 3.42 1.18 -0.06
H -3.82 -0.34 1.98
H -3.07 0.98 0.92
H -1.58 -1.17 2.52
H 0.14 0.67 2.21
H -0.70 1.18 0.74
H 0.45 -1.93 -0.95
H -1.18 -1.67 -0.26
H -0.58 -1.48 -3.10
H -2.13 -1.11 -2.32
H -1.32 0.13 -3.30
H 2.21 -0.45 1.33
H 1.61 1.82 0.69
H 1.45 1.18 -0.95
H 3.78 0.61 -0.82
H 3.69 2.14 -0.23

Saddle point (Å), 56.6 kcal/mol above the start
C -2.87 0.20 1.79
C -1.65 -0.29 1.99
C -0.41 0.29 1.40
N 0.33 -0.71 0.63
C -0.36 -1.20 -0.50
O -0.59 -0.16 -1.47
C -1.33 -0.65 -2.56
N 1.67 -0.36 0.36
C 1.89 0.86 -0.39
N 3.33 0.99 0.06
H -3.75 -0.24 2.24
H -3.03 1.07 1.15
H -1.52 -1.17 2.61
H 0.27 0.60 2.21
H -0.67 1.18 0.82
H 0.24 -1.98 -0.95
H -1.34 -1.60 -0.19
H -0.80 -1.46 -3.07
H -2.31 -1.03 -2.23
H -1.48 0.17 -3.25
H 3.07 0.15 0.78
H 1.34 1.75 -0.08
H 1.87 0.80 -1.49
H 4.01 0.75 -0.65
H 3.56 1.88 0.49

Product (Å), 56.0 kcal/mol from the start
C -2.92 0.20 1.78
C -1.70 -0.30 1.99
C -0.45 0.28 1.42
N 0.31 -0.71 0.66
C -0.37 -1.19 -0.49
O -0.57 -0.14 -1.46
C -1.30 -0.61 -2.56
N 1.66 -0.38 0.45
C 1.88 0.80 -0.33
N 3.35 0.97 0.02
H -3.80 -0.25 2.23
H -3.06 1.06 1.15
H -1.57 -1.18 2.61
H 0.22 0.59 2.23
H -0.70 1.18 0.83
H 0.24 -1.97 -0.94
H -1.35 -1.58 -0.21
H -0.77 -1.42 -3.08
H -2.28 -0.99 -2.25
H -1.44 0.22 -3.25
H 3.35 0.20 0.74
H 1.35 1.72 -0.03
H 1.83 0.73 -1.43
H 3.97 0.76 -0.76
H 3.59 1.87 0.42

Changing bonds at start, saddle and product (Å; atoms numbered as listed): N8–H21 1.01, 1.55, 1.81; N10–H21 2.46, 1.13, 1.05